Isomers by computed energy, kcal/mol (electronic energies, gas phase; best shapes found; from a machine-learned potential, ±0.5 kcal/mol)

| isomer | energy |
|---|---|
| C#C[C@@H]1C=N[C@](O)(Cl)O1 | 0.0 |
| C#CC(O)/C=N\C(=O)Cl | 1.2 |
| C#C/C(O)=C/N=C(\O)Cl | 2.4 |

| isomer | energy |
|---|---|
| C1=CC[SiH2]SC=C1 | 0.0 |
| C1=C[C@H]2C[SiH2][C@@H]1S2 | 7.7 |
| S=CC1C=C[SiH2]C1 | 18.9 |
| C=[SiH]C1CC=CS1 | 37.4 |